Calculated reactions, lowest barriers found (electronic energies, gas phase; reactants and products apart; ±2 kJ/mol)

Reactant: B.c1cc[nH]c1
Product: BC1CC=CN1
Barrier: 17 kJ/mol
Reaction energy: -24 kJ/mol

Reactant: B.c1cc[nH]c1
Product: Bc1ccc[nH]1.[H][H]
Barrier: 39 kJ/mol
Reaction energy: -53 kJ/mol

* * *

Reactant: B.CC(C)c1ccc[nH]1
Product: BC1(C(C)C)CC=CN1
Barrier: 13 kJ/mol
Reaction energy: -28 kJ/mol

* * *

Reactant: B.N#Cc1ccc[nH]1
Product: B[C@H]1C=CN[C@@H]1C#N
Barrier: 53 kJ/mol
Reaction energy: -16 kJ/mol

Reactant: B.N#Cc1ccc[nH]1
Product: BC1(C#N)C=CCN1
Barrier: 129 kJ/mol
Reaction energy: -1 kJ/mol

Reactant: B.N#Cc1ccc[nH]1
Product: B[C@H]1C=C[C@H](C#N)N1
Barrier: 144 kJ/mol
Reaction energy: 4 kJ/mol

Reactant: B.N#Cc1ccc[nH]1
Product: N=C=C1[NH+]=C[C@H]2[BH2-][C@@H]12
Barrier: 196 kJ/mol
Reaction energy: 82 kJ/mol

* * *

Reactant: B.NCc1ccc[nH]1
Product: BC1(CN)CC=CN1
Barrier: 33 kJ/mol
Reaction energy: -27 kJ/mol

Reactant: B.NCc1ccc[nH]1
Product: [BH3-]C(N)C1=[NH+]CC=C1
Barrier: 224 kJ/mol
Reaction energy: -18 kJ/mol

* * *

Reactant: B.N#CCc1ccc[nH]1
Product: BC1(CC#N)CC=CN1
Barrier: 15 kJ/mol
Reaction energy: -32 kJ/mol

* * *

Reactant: B.Brc1ccc[nH]1
Product: Br[BH2-]C1=[NH+]C=CC1
Barrier: 21 kJ/mol
Reaction energy: -204 kJ/mol

Reactant: B.Brc1ccc[nH]1
Product: Br[C@H]1[NH+]=C[C@@H]2[BH2-][C@@H]21
Barrier: 25 kJ/mol
Reaction energy: -89 kJ/mol

Reactant: B.Brc1ccc[nH]1
Product: B[C@H]1C=N[C@H](Br)C1
Barrier: 188 kJ/mol
Reaction energy: -73 kJ/mol

* * *

Reactant: B.C=CCc1ccc[nH]1
Product: BC1CC=C(CC=C)N1
Barrier: 9 kJ/mol
Reaction energy: -32 kJ/mol

* * *

Reactant: B.C=C(C)c1ccc[nH]1
Product: BC1CC=C(C(=C)C)N1
Barrier: 15 kJ/mol
Reaction energy: -29 kJ/mol